Computed reactions and their energies (gas phase, no zero-point energy; reactants and products apart; from a machine-learned potential)

# C#CC(C)O.CC(N)NC#N
1. C=C(N=C=N[C@@H](C)N)[C@@H](C)O; ΔE = -130 ± 3 kJ/mol
2. C[C@H](N)N=C=N/C=C/[C@@H](C)O; ΔE = -121 ± 3 kJ/mol


# C=C1C[C@@](F)(Cl)N[C@@H]1O
1. C=C1CC(F)=NC1O.Cl; ΔE = 58 ± 3 kJ/mol
2. C=C1C=C(F)NC1O.Cl; ΔE = 76 ± 3 kJ/mol
3. C=C(C=O)CC(N)(F)Cl; ΔE = 3 ± 3 kJ/mol
4. OCC1=CNC(F)(Cl)C1; ΔE = 18 ± 3 kJ/mol
5. N=C(Cl)C/C(=C/O)CF; ΔE = 54 ± 3 kJ/mol


# C=CCC(O)(CC)OC
1. C=CC.CCC(=O)OC; ΔE = -17 ± 2 kJ/mol
2. C=CCC(=O)CC.CO; ΔE = 43 ± 2 kJ/mol
3. C/C=C(/O)OC.C=CC; ΔE = 104 ± 2 kJ/mol
4. CCC1(OC)CCCO1; ΔE = -46 ± 2 kJ/mol
5. C=CCC(=O)OC.CC; ΔE = -11 ± 2 kJ/mol
6. CC[C@@]1(O)C[C@@H](C)CO1; ΔE = -98 ± 2 kJ/mol


# CC(Br)=C=C[C@@](C)(O)[C@@H](C)N
1. C/C(O)=C\C=C(/C)Br.CC=N; ΔE = 15 ± 3 kJ/mol
2. C#CC(C)Br.CC(=O)C(C)N; ΔE = 73 ± 3 kJ/mol
3. C/C(Br)=C\[C@@H]1O[C@@]1(C)[C@@H](C)N; ΔE = 2 ± 3 kJ/mol
4. C=C=C(C)Br.CC(=O)C(C)N; ΔE = 65 ± 3 kJ/mol
5. C.CC(Br)=C=CC(C)(O)C=N; ΔE = 73 ± 3 kJ/mol
6. C.CC(Br)=C=CC(=O)C(C)N; ΔE = 39 ± 3 kJ/mol